Calculated relative energies of isomers, kJ/mol (gas phase, electronic energies; best shapes found; ±2 kJ/mol)

C=C/C(Br)=C(\Cl)CC < CCC1(Cl)CC=C1Br < C/C=C(/Br)C1(Cl)CC1
0, 27, 44

CC(C)(Br)CC(O)O < CC(C)C(Br)C(O)O < CC(CBr)CC(O)O
0, 3, 9